Calculated reactions, lowest barriers found (gas phase, no zero-point energy; reactants and products apart; from a machine-learned potential, ±0.5 kcal/mol)

C=NN(N)O.O[C@@]12C=COO[C@@H]1O2

| product | barrier (kcal/mol) | reaction energy (kcal/mol) | kind |
|---|---|---|---|
| C=NN(N)OC1OOC=CC1=O.O | 25 | -30 |  |

C=N[C@@H]1[C@@H](/C=C\C)N1CC

| product | barrier (kcal/mol) | reaction energy (kcal/mol) | kind |
|---|---|---|---|
| C/C=C\C(/C=N/C)/N=C/C | 46 | -17 |  |

CC/C=N/SC.C[C@@H]1[SiH2][C@@H]1Br

| product | barrier (kcal/mol) | reaction energy (kcal/mol) | kind |
|---|---|---|---|
| CCCN(SC)[Si@H]1[C@H](Br)[C@@H]1C | 41 | -37 | addition |
| CC/C=N/SC[SiH2]C(Br)CC | 59 | -44 |  |

COC/C=C(/O)Cl

| product | barrier (kcal/mol) | reaction energy (kcal/mol) | kind |
|---|---|---|---|
| COCC=C=O.Cl | 46 | 9 | loss of hydrogen chloride |
| C=CC(O)Cl.C=O | 52 | 10 | loss of formaldehyde |
| COCCC(=O)Cl | 56 | -20 | [1,3] hydrogen shift |
| C=CC(=O)Cl.CO | 59 | -3 | loss of methanol |
| C=CC(O)(Cl)OC | 64 | -8 | [1,3] shift of a group |